Calculated reactions, lowest barriers found (gas phase, no zero-point energy; reactants and products apart; closed-shell steps only)

From CC(=O)/[O+]=C(\C)C1CS1

| product | barrier (kJ/mol) | reaction energy (kJ/mol) | kind |
|---|---|---|---|
| C=C(OC(C)=[OH+])C1CS1 | 107 ± 3 | +13 ± 3 | [1,5] hydrogen shift |
| C=[S+]/C=C(/C)OC(C)=O | 141 ± 3 | +20 ± 3 | ring opening |
| CC(=O)O/C(C)=C/C=[SH+] | 213 ± 9 | -44 ± 3 |  |

From O[C@@]1(CCl)C[C@]1(S)Cl

| product | barrier (kJ/mol) | reaction energy (kJ/mol) | kind |
|---|---|---|---|
| C=C(O)C[C-](Cl)[SH+]Cl | 173 ± 2 | +94 ± 2 |  |
| CC(O)(CCl)C(=S)Cl | 262 ± 9 | -62 ± 2 |  |

From C=C(C#CSC)C#CN(C)O

| product | barrier (kJ/mol) | reaction energy (kJ/mol) | kind |
|---|---|---|---|
| C=C(C#CSC)C(O)=C=NC | 190 ± 9 | -191 ± 3 | [1,3] shift of a group |
| C=C(C#CSC)C=C=[N+](C)[O-] | 217 ± 3 | -16 ± 3 | [1,4] hydrogen shift |

From C[C@@H](CO)[C@H]1CS1

| product | barrier (kJ/mol) | reaction energy (kJ/mol) | kind |
|---|---|---|---|
| CC(/C=C/S)CO | 241 ± 9 | +12 ± 2 |  |
| C=C(S)C(C)CO | 245 ± 9 | +7 ± 2 |  |
| C/C(=C\CS)CO | 256 ± 2 | +13 ± 2 |  |
| C=C(C)C1CS1.O | 300 ± 2 | +45 ± 2 | loss of water |
| C=O.CCC1CS1 | 392 ± 2 | +82 ± 2 | loss of formaldehyde |

From COC1(S)OC=C1Br

| product | barrier (kJ/mol) | reaction energy (kJ/mol) | kind |
|---|---|---|---|
| CO/C(S)=C(/Br)C=O | 55 ± 2 | -108 ± 2 | ring opening |
| CO/C(S)=C(\Br)C=O | 65 ± 2 | -127 ± 2 | ring opening |
| C=O.SC1=C(Br)CO1 | 226 ± 2 | +55 ± 2 | loss of formaldehyde |

From C#CP1CCC1.CNC#CC=S

| product | barrier (kJ/mol) | reaction energy (kJ/mol) | kind |
|---|---|---|---|
| CNC1=C=CSC=C1P1CCC1 | 78 ± 4 | -206 ± 4 | [4+2] cycloaddition |
| CNC(=C=C=S)/C=C/P1CCC1 | 101 ± 4 | -227 ± 4 | addition |
| C=C(C(=C=NC)C=S)P1CCC1 | 126 ± 4 | -212 ± 4 | addition |
| CN(C#CC=S)/C=C/P1CCC1 | 254 ± 4 | -150 ± 4 | addition |